Computed reactions and their energies (gas phase, no zero-point energy; reactants and products apart; closed-shell steps only)

C=C(C)[C@]1(SC)C[C@@]1(C)F

| product | reaction energy (eV) |
|---|---|
| C=C(F)CC(SC)=C(C)C | -0.30 ± 0.03 |
| C=S.CC(C)=C1CC1(C)F | 1.56 ± 0.03 |
| CSC1=C(C)CC(C)(F)C1 | -1.34 ± 0.03 |
| C=C(C)C1(SC)CC1=C.F | 1.01 ± 0.03 |

C=C[C@H](Cl)O[C@H](Cl)OC

| product | reaction energy (eV) |
|---|---|
| C/C=C\Cl.COC(=O)Cl | -0.51 ± 0.03 |
| C=C=COC(Cl)OC.Cl | 1.43 ± 0.03 |
| C=CC(Cl)OC=O.CCl | -0.28 ± 0.03 |
| C=CC(Cl)OC.O=CCl | 0.24 ± 0.03 |
| C=C=CCl.COC(O)Cl | 1.23 ± 0.03 |
| CC[C@H]1O[C@@H](Cl)O[C@H]1Cl | -1.00 ± 0.03 |

CN(C)[SiH2]Cl.S=C1CCN1

| product | reaction energy (eV) |
|---|---|
| CN(C)[SiH](Cl)NCCC=S | -1.56 ± 0.03 |

CC1=NN(C)CC=C1

| product | reaction energy (eV) |
|---|---|
| CC1C=C[CH-][N+](C)=N1 | 0.67 ± 0.02 |
| CC1=CC=CN(C)N1 | 0.46 ± 0.02 |
| CC1=CCC=[N+](C)[N-]1 | 0.58 ± 0.02 |
| C=C/C=C(C)\N=N\C | 0.66 ± 0.02 |
| CC1=CC(C)CN=N1 | 0.17 ± 0.02 |
| C=[N+]1CCC=C(C)[N-]1 | 0.80 ± 0.02 |
| C=C1C=CCN(C)N1 | 0.55 ± 0.02 |
| C=NC/C=C\C(C)=N | 0.11 ± 0.02 |

N#CC1=CC1.[CH2-][S+](C)C

| product | reaction energy (eV) |
|---|---|
| C[S+](C)CC1C[C-]1C#N | -1.21 ± 0.03 |
| [CH2-][S+](C)C1CC1(C)C#N | -2.27 ± 0.03 |
| [CH2-][S+](C)CC1CC1=C=N | -0.68 ± 0.03 |

C1=NOC2=C1OC2

| product | reaction energy (eV) |
|---|---|
| C=C1ON=CC1=O | -2.17 ± 0.02 |
| O=C1COC12C=N2 | -1.32 ± 0.02 |
| C1=NOC2C=[O+][C-]12 | 1.60 ± 0.09 |

C/C(S)=C/[C@H]1CO[C@H]2C[C@@H]12

| product | reaction energy (eV) |
|---|---|
| CO[C@H]1C[C@H]1/C=C/C(C)=S | 0.40 ± 0.03 |
| CC(=S)/C=C/COC1CC1 | 0.53 ± 0.03 |
| C.S=C=C[C@H]1CO[C@H]2C[C@@H]12 | 1.03 ± 0.03 |

CC[C@]1([C@H](O)F)N[C@H]1C

| product | reaction energy (eV) |
|---|---|
| C[CH-]/[NH+]=C(/CC)C(O)F | 1.12 ± 0.03 |
| CC[C@]1(C=O)N[C@H]1C.F | 0.39 ± 0.03 |
| CC/N=C(\CC)C(O)F | -0.46 ± 0.03 |
| C=C[C@@](N)(CC)[C@H](O)F | -0.36 ± 0.03 |
| CC[C@]1([C-](O)F)[NH2+][C@H]1C | 2.97 ± 0.03 |
| C/C=C(\[C@H](C)N)[C@H](O)F | -0.27 ± 0.03 |
| CC[C@H](C)C(=N)[C@H](O)F | -0.63 ± 0.03 |
| CC.C[C@@H]1N=C1[C@H](O)F | 1.50 ± 0.03 |